Easiest reactions found, calculated (gas phase, no zero-point energy; products apart; machine-learned potential, ±0.6 kcal/mol)

C#CC1(C)OCPO1

| product | reaction energy (kcal/mol) | barrier (kcal/mol) |
|---|---|---|
| C=C=C(C)OCP=O | 3.8 | 36.9 |
| C#CC(=C)OCPO | 13.3 | 59.5 |
| CC1=C=COCPO1 | 9.9 | 60.9 |
| CC1=C=COPCO1 | 9.7 | 63.1 |
| C#CC(C)(O)OP=C | 4.2 | 65.7 |

C=C(OC(C)(F)CN)SC

| product | reaction energy (kcal/mol) | barrier (kcal/mol) |
|---|---|---|
| C=C(F)CN.CSC(C)=O | 1.9 | 43.5 |
| CS[C@]1(C)NC[C@@](C)(F)O1 | -22.4 | 53.9 |
| C=C(CN)OC(=C)SC.F | 20.8 | 54.3 |
| C=C(F)SC.CC(=O)CN | 12.0 | 71.3 |

CC#C/N=C/CC(C)N

| product | reaction energy (kcal/mol) | barrier (kcal/mol) |
|---|---|---|
| C=CNC#CC.CC=N | 22.9 | 43.2 |
| C=C=C=NCCC(C)N | 9.7 | 77.7 |
| C=C=[C-]/[NH+]=C/CC(C)N | 42.6 | 81.5 |

C[C@H]1CC[C@](Cl)(Br)N=N1

| product | reaction energy (kcal/mol) | barrier (kcal/mol) |
|---|---|---|
| Br.CC1=NN=C(Cl)CC1 | 0.2 | 32.6 |
| CC1CC=C(Br)N=N1.Cl | 13.2 | 58.0 |

CC(=S)NCC(C)CO

| product | reaction energy (kcal/mol) | barrier (kcal/mol) |
|---|---|---|
| C[C@H]1C[NH2+][C@@](C)([S-])OC1 | 21.1 | 52.4 |
| C=C(S)NCC(C)CO | 20.4 | 59.9 |
| C=C(C)CNC(C)=S.O | 12.3 | 74.0 |
| CC(C=N)CO.CC=S | 34.1 | 74.9 |
| C=C([S-])[NH2+]CC(C)CO | 37.7 | 78.5 |
| C[C@H]1CN[C@@H](C)SOC1 | 21.8 | 80.3 |
| C.CC(CO)CN=C=S | 14.2 | 91.5 |
| CC(=S)NCC(C)(C)O | -5.8 | 96.7 |
| C=O.CCCNC(C)=S | 21.0 | 96.7 |
| CC1=NCS1.CCCO | 33.5 | 106.3 |

C=C(N)CC(=S)CN

| product | reaction energy (kcal/mol) | barrier (kcal/mol) |
|---|---|---|
| CC(=[NH2+])C/C([S-])=C\N | 29.4 | 44.6 |
| CC1(N)CC(=S)CN1 | -12.1 | 55.6 |
| C=C(S)CN.C=C=N | 32.5 | 57.0 |
| CC(=N)CC(=S)CN | -2.7 | 66.4 |

C=C1OC=CC(N)O1

| product | reaction energy (kcal/mol) | barrier (kcal/mol) |
|---|---|---|
| C=C=O.N/C=C/C=O | 7.7 | 21.7 |

C[SiH2][C@H]1C(=O)[C@@H]1O

| product | reaction energy (kcal/mol) | barrier (kcal/mol) |
|---|---|---|
| C[SiH2]/C=C(/O)C=O | -30.6 | 7.0 |
| C[SiH2]OC1=CC1O | -6.6 | 44.4 |